Calculated relative energies of isomers, eV (gas phase, electronic energies; best shapes found)

| isomer | energy |
|---|---|
| CC[Si@@]1(SC)CC[C@@H](O)[C@H]1C | 0.00 |
| CC[Si](CC)(SC)C(C)C=O | 0.19 ± 0.03 |
| CC[Si](CC)(CCC=O)SC | 0.25 ± 0.03 |

---

| isomer | energy |
|---|---|
| C1O[C@@H]2C[C@H]1CS2 | 0.00 |
| OCC1C=CSC1 | 0.22 ± 0.02 |
| C1O[C@@H]2CSC[C@H]12 | 0.58 ± 0.02 |
| C/C(=C\C=S)CO | 0.76 ± 0.02 |
| C=C(CO)CC=S | 1.07 ± 0.02 |
| OC[C@@H]1C[C@H]1C=S | 1.16 ± 0.02 |

---

| isomer | energy |
|---|---|
| SC1=CCC(c2cccs2)C=C1 | 0.00 |
| S[C@H]1C=C[C@@H](c2cccs2)C=C1 | 0.01 ± 0.04 |
| C1=C[C@@H]2S[C@@H]2C[C@@H]1c1cccs1 | 0.04 ± 0.04 |

---

| isomer | energy |
|---|---|
| CCC[C@@H]1NCC[C@H]1O | 0.00 |
| CC[C@@H]1NCC[C@H]1OC | 0.41 ± 0.03 |
| CC[C@@H]1[NH2+]C[CH-][C@H]1OC | 3.13 ± 0.03 |

---

| isomer | energy |
|---|---|
| CC(=O)/C=C/CCC(=O)C=N | 0.00 |
| CC(=O)/C=C\CCC(=O)C=N | 0.06 ± 0.03 |
| CC(=O)C1CCCC(=C=N)O1 | 0.62 ± 0.03 |
| CC(=O)[C@@H]1CCC[C@]2(C=N2)O1 | 0.87 ± 0.03 |
| CC(=O)/C=C/CCC(O)=C=N | 1.07 ± 0.03 |
| C/C(O)=C1/CCCC(=C=N)O1 | 1.13 ± 0.03 |
| CC(=O)[C@@]12CCC[C@]1([C]N)O2 | 1.36 ± 0.03 |
| C/C([O-])=C1\CCCC(C#[NH+])O1 | 2.47 ± 0.09 |

---

| isomer | energy |
|---|---|
| C1=C[C@@H]2C[C@H](C1)[C@H]1C[C@H]12 | 0.00 |
| C=C(C)C1C=CCC=C1 | 0.16 ± 0.02 |
| C=CCC1C=CC=CC1 | 0.29 ± 0.02 |
| C1=CC(C2CC2)C=CC1 | 0.53 ± 0.02 |
| C1=C(C2CC2)C[C@@H]2C[C@H]12 | 0.94 ± 0.02 |
| C1=C[C@@H]2[C@H](C1)[C@@H]2C1CC1 | 1.08 ± 0.02 |

---

| isomer | energy |
|---|---|
| Cl[C@@H]1C=C[C@H]2C[C@@H]1[C@@H]1C[C@@H]12 | 0.00 |
| Cl[C@H]1C=C[C@@H](C2CC2)C=C1 | 0.55 ± 0.03 |
| ClC1=CCC(C2CC2)C=C1 | 0.55 ± 0.03 |
| ClC1=C[C@@H]2[C@H](C1)[C@@H]2C1CC1 | 1.07 ± 0.03 |

---

| isomer | energy |
|---|---|
| C=C1CC=C1CC | 0.00 |
| C#C/C(=C\C)CC | 0.13 ± 0.01 |
| C=C=C(C=C)CC | 0.16 ± 0.01 |
| C=C1/C(=C/C)C1C | 0.79 ± 0.01 |

---

| isomer | energy |
|---|---|
| CNC(=N)C=N | 0.00 |
| C/N=C(/N)C=N | 0.21 ± 0.02 |
| C=N/C(N)=C\N | 0.53 ± 0.02 |

---

| isomer | energy |
|---|---|
| CCN1C[SiH2][C@@H](Cl)[C@@H]1N | 0.00 |
| CCN(C[SiH3])C(=N)CCl | 0.42 ± 0.03 |
| CCN(C[SiH3])/C(N)=C/Cl | 0.72 ± 0.03 |
| CC[NH+](C[SiH3])/C([NH-])=C/Cl | 2.24 ± 0.03 |
| CC[NH+](C[SiH2-])/C(N)=C/Cl | 2.88 ± 0.03 |